Computed reactions, easiest found (gas phase, electronic energies; products apart; closed-shell steps only)

reaction, barrier, reaction energy (kcal/mol)
C#CC(Br)OCC -> C=C=CBr.CC=O | 50.0 ± 0.5 | +4.6 ± 0.5
C#CC(Br)OCC -> C#CC(O)Br.C=C | 69.8 ± 0.5 | +19.0 ± 0.5
C#CC(Br)OCC -> C/C=C1/COC1Br | 96.6 ± 0.5 | -14.6 ± 0.5
CCC(C)C1(N)CC1 -> CC/C(C)=C(\N)CC | 67.3 ± 2.1 | -11.6 ± 0.6
CCC(C)C1(N)CC1 -> C/C=C(/N)C(C)CC | 71.1 ± 0.6 | -9.7 ± 0.6
CCC(C)C1(N)CC1 -> CC[C@H](C)[C@@]1([NH3+])[CH-]C1 | 73.4 ± 0.6 | +72.1 ± 0.6
CCC(C)C1(N)CC1 -> CCC(C)=C1CC1.N | 79.1 ± 0.6 | +23.3 ± 0.6
CCC(C)C1(N)CC1 -> CCCC.N=C1CC1 | 110.6 ± 0.6 | +31.6 ± 0.6
C=C(C)/C(CO)=C(\Cl)CC -> CCC1(Cl)CC(C)=C1CO | 47.2 ± 0.7 | +1.1 ± 0.7
C=C(C)/C(CO)=C(\Cl)CC -> C=O.CCC(Cl)=C=C(C)C | 53.1 ± 0.7 | +29.6 ± 0.7
C=C(C)/C(CO)=C(\Cl)CC -> C=C(C)C(=C)/C(Cl)=C/C.O | 66.9 ± 0.7 | +8.8 ± 0.7
C=C(C)/C(CO)=C(\Cl)CC -> C/C=C(\Cl)C(CO)=C(C)C | 67.4 ± 0.7 | -2.5 ± 0.7
C=C(C)/C(CO)=C(\Cl)CC -> C=C(C)[C@]1([C@H](Cl)CC)CO1 | 70.8 ± 0.7 | +9.6 ± 0.7
C=C(C)/C(CO)=C(\Cl)CC -> C=C(C)C(=C=CC)CO.Cl | 71.2 ± 0.7 | +25.8 ± 0.7
C=C(C)/C(CO)=C(\Cl)CC -> CC/C(Cl)=C1\COCC1C | 73.5 ± 0.7 | -9.9 ± 0.7
C#COC(=O)C1(O)CN1 -> C#CO/C([O-])=C(/O)[NH+]=C | 32.6 ± 0.6 | +6.7 ± 0.7
C#COC(=O)C1(O)CN1 -> C#COC(=O)C(=O)CN | 43.9 ± 0.6 | -15.7 ± 0.6
C#COC(=O)C1(O)CN1 -> C#CO/C([O-])=C(\O)[NH+]=C | 45.4 ± 2.1 | +7.2 ± 0.7
C#COC(=O)C1(O)CN1 -> C#COC(=O)C1=NC1.O | 68.4 ± 0.7 | +27.5 ± 0.6
C#COC(=O)C1(O)CN1 -> O=C=CNCC(O)=C=O | 75.4 ± 2.1 | -12.1 ± 0.6
C#COC(=O)C1(O)CN1 -> C#COC(=O)C(=O)NC | 79.4 ± 0.6 | -31.3 ± 0.6
CNC/C(Cl)=C(\C)C1O[SiH2]1 -> CN/C=C(Cl)/C(C)=C/[SiH2]O | 43.0 ± 0.8 | -42.7 ± 0.7
CNC/C(Cl)=C(\C)C1O[SiH2]1 -> C=C(Cl)[C@H](C)[C@H]1O[SiH2]1.C=N | 52.4 ± 0.7 | +16.3 ± 0.7
CNC/C(Cl)=C(\C)C1O[SiH2]1 -> CNC/C(Cl)=C(\C)C1[OH+][SiH-]1 | 57.3 ± 0.7 | +31.1 ± 0.7
CNC/C(Cl)=C(\C)C1O[SiH2]1 -> CNC=C=C(C)C1O[SiH2]1.Cl | 66.8 ± 0.7 | +26.6 ± 0.7
CNC/C(Cl)=C(\C)C1O[SiH2]1 -> C/C(=C/Cl)C1O[SiH2]1.C=NC | 78.6 ± 0.7 | +19.3 ± 0.7
OC1=NC(=S)C(F)=NC1 -> O=C1CN=C(F)C(=S)N1 | 33.0 ± 0.6 | -13.9 ± 0.6
OC1=NC(=S)C(F)=NC1 -> Oc1cnc(F)c(S)n1 | 59.0 ± 0.6 | -13.7 ± 0.6
OC1=NC(=S)C(F)=NC1 -> Oc1c[nH+]c(F)c([S-])n1 | 60.1 ± 0.7 | +9.6 ± 0.6
OC1=NC(=S)C(F)=NC1 -> OC1C=[N+]=C(F)C([S-])=N1 | 61.7 ± 2.1 | +55.9 ± 2.1
OC1=NC(=S)C(F)=NC1 -> C/N=C(/F)C(=S)N=C=O | 90.1 ± 0.6 | +10.9 ± 0.6